Easiest reactions found, calculated (gas phase, no zero-point energy; reactants and products apart; closed-shell steps only; from a machine-learned potential)

reaction, barrier, reaction energy (kcal/mol)
NCC1C=C(O)CC1 >> O[C@]12CC[C@H](CN1)C2  73.1 ± 0.6  -8.6 ± 0.6
NCC1C=C(O)CC1 >> CCC(C=C=O)CN  84.8 ± 0.6  10.5 ± 0.6
O=[N+]([O-])c1ccc(-n2ccnn2)cc1 >> O=NOc1ccc(-n2ccnn2)cc1  64.9 ± 1.0  1.3 ± 1.0
Cl.[N-]=[N+]=NC(=O)CBr >> N#N.O=C(CBr)NCl  44.1 ± 0.6  -39.8 ± 0.6
O=C1C[C@]2(N=S)O[C@]12Cl >> O=C1C/C(=N/[S-])[O+]=C1Cl  7.7 ± 2.1  -22.2 ± 2.1
O=C1C[C@]2(N=S)O[C@]12Cl >> O=C(Cl)C(=O)CC#[N+][S-]  9.3 ± 2.1  -46.4 ± 2.1
CCC(=N)[C@]1(CN)N[C@H]1N >> CCC(=N)C(N)(C=N)CN  50.9 ± 0.7  -10.1 ± 0.7
CCC(=N)[C@]1(CN)N[C@H]1N >> CCC(=N)C1(CN)C=N1.N  65.7 ± 0.7  28.3 ± 0.7
CCC(=N)[C@]1(CN)N[C@H]1N >> CCC(=N)C(CN)/N=C/N  73.2 ± 0.7  -15.1 ± 0.7
CCC(=N)[C@]1(CN)N[C@H]1N >> CCC(=N)C1=NC1N.CN  110.5 ± 0.7  34.1 ± 0.7
C=CCC1=C=NCCO1 >> C1CO[C@]23C[C@H]2CC3=N1  9.1 ± 0.6  -27.1 ± 0.6
C=CCC1=C=NCCO1 >> C=C.C=CCC(=O)C#N  24.3 ± 0.6  -30.8 ± 0.6
C=CCC1=C=NCCO1 >> C=CCC#CN=C.C=O  39.7 ± 0.6  11.6 ± 0.6
BrC1CCOCO1 >> Br.C1=COCOC1  37.6 ± 0.5  21.4 ± 0.5
BrC1CCOCO1 >> O=CCCOCBr  50.4 ± 0.6  7.5 ± 0.5
BrC1CCOCO1 >> C=CC(Br)OCO  80.2 ± 0.5  12.7 ± 0.5
BrC1CCOCO1 >> OCOC/C=C/Br  88.2 ± 0.5  17.2 ± 0.5
BrC1CCOCO1 >> BrC1CCO1.C=O  95.3 ± 0.5  39.0 ± 0.5
BrC1CCOCO1 >> BrCC1COCO1  106.7 ± 0.5  5.1 ± 0.5
C=C=CC/C(C)=[O+]\C(C)=O >> [CH2+]/C(=C/CC(C)=O)C(C)=O  15.9 ± 0.4  -1.0 ± 0.4
C=C=CC/C(C)=[O+]\C(C)=O >> C#C[C@H]1CC(C)=[O+][C@@]1(C)O  19.5 ± 0.4  -13.7 ± 0.4
CC(=O)N=[N+]=[N-].[SiH4] >> CC1=N[NH+]=N[SiH3-]O1  39.7 ± 0.5  -3.5 ± 0.5
C=C=C(CPC)C(C)(O)S >> C=C=C(CPC)C(C)=S.O  35.4 ± 0.7  6.3 ± 0.7
C=C=C(CPC)C(C)(O)S >> CC#CCPC.CC(O)=S  38.3 ± 0.7  4.9 ± 0.7
C=C=C(CPC)C(C)(O)S >> C=C=C(CPC)C(C)=O.S  42.8 ± 0.7  4.1 ± 0.7
C=C=C(CPC)C(C)(O)S >> C=C=CCPC.CC(O)=S  68.5 ± 0.8  7.8 ± 0.7
C=C=C(CPC)C(C)(O)S >> C=C=CCPC.CC(=O)S  79.7 ± 0.7  5.9 ± 0.7
CC(=O)N=[N+]=[N-] >> Cc1nnno1  18.1 ± 0.4  12.6 ± 0.4
CC(=O)N=[N+]=[N-] >> CN=C=O.N#N  28.6 ± 0.4  -50.8 ± 0.4
CC(=O)N=[N+]=[N-] >> C=C=O.[N-]=[N+]=N  59.3 ± 0.4  34.6 ± 0.4
CC(=O)N=[N+]=[N-] >> C=C(O)N=[N+]=[N-]  73.3 ± 0.4  21.4 ± 0.4
CC(=O)N=[N+]=[N-] >> C/N=N\N=C=O  74.2 ± 0.5  18.8 ± 0.4
CCCCOC(C)(N)ON >> CC(=N)ON.CCCCO  48.0 ± 0.7  11.5 ± 0.7
CCCCOC(C)(N)ON >> CCCCOC(C)=N.NO  48.1 ± 0.7  9.7 ± 0.7
CCCCOC(C)(N)ON >> CC(=N)ON.CCCC=O.[H][H]  64.9 ± 0.8  34.9 ± 0.7